Lowest calculated barriers found (electronic energies, gas phase; relative to separate molecules; products apart, ions in contact; closed-shell steps only; machine-learned potential)

# N/C(O)=C1/NO1.S=C(Br)C1CO1
- Br.NC(=O)[C@]1(C(=S)[C@@H]2CO2)NO1: barrier 13 ± 4 kJ/mol   ΔE -191 ± 4 kJ/mol

* * *

# O=C([O-])CCc1ccccc1
- O=C(O)C[CH-]c1ccccc1: barrier 106 ± 2 kJ/mol   ΔE 101 ± 2 kJ/mol  ([1,4] hydrogen shift)
- [O-]/C(O)=C\Cc1ccccc1: barrier 225 ± 2 kJ/mol   ΔE 93 ± 2 kJ/mol  ([1,3] hydrogen shift)
- O=C1CCO1.[c-]1ccccc1: barrier 335 ± 2 kJ/mol   ΔE 327 ± 2 kJ/mol
- [O-]C1=CC[C@H]2C=CC=C[C@@H]2O1: barrier 384 ± 2 kJ/mol   ΔE 224 ± 2 kJ/mol
- C=C([O-])OCc1ccccc1: barrier 403 ± 9 kJ/mol   ΔE 150 ± 2 kJ/mol  ([1,3] shift of a group)
- O=C(O)CCc1[c-]cccc1: barrier 448 ± 2 kJ/mol   ΔE 216 ± 2 kJ/mol  (hydrogen shift)

* * *

# C=CC(=S)C#N
- N#CC1=CCS1: barrier 131 ± 2 kJ/mol   ΔE 12 ± 2 kJ/mol  (ring closure (ring of 4))
- C=C=C(S)C#N: barrier 276 ± 2 kJ/mol   ΔE 72 ± 2 kJ/mol  ([1,3] hydrogen shift)
- [S-]C1=CC[N+]#C1: barrier 290 ± 9 kJ/mol   ΔE 249 ± 9 kJ/mol  (ring closure (ring of 5))
- [C-]#[N+]CC=C=S: barrier 342 ± 2 kJ/mol   ΔE 110 ± 2 kJ/mol  ([2,3] sigmatropic shift)
- C=C=C([S-])C#[NH+]: barrier 403 ± 9 kJ/mol   ΔE 349 ± 9 kJ/mol  ([1,4] hydrogen shift)

* * *

# CCC(P)C(=O)SCOC
- CC[C@H]1P[C@]1(O)SCOC: barrier 223 ± 3 kJ/mol   ΔE 76 ± 3 kJ/mol
- CCC1PC1=O.COCS: barrier 278 ± 3 kJ/mol   ΔE 178 ± 3 kJ/mol
- CC/C(P)=C(/O)SCOC: barrier 303 ± 3 kJ/mol   ΔE 81 ± 3 kJ/mol  ([1,3] hydrogen shift)
- CCC=P.COCSC=O: barrier 318 ± 3 kJ/mol   ΔE 140 ± 3 kJ/mol
- C=O.CCC(P)C(=O)SC: barrier 354 ± 3 kJ/mol   ΔE 38 ± 3 kJ/mol  (loss of formaldehyde)
- CC.COCSC(=O)C=P: barrier 358 ± 9 kJ/mol   ΔE 105 ± 3 kJ/mol  (loss of ethane)
- C=O.CCC(P)C(=S)OC: barrier 371 ± 3 kJ/mol   ΔE 102 ± 3 kJ/mol  (loss of formaldehyde)
- CC[C@H]1PO[C@H]1SCOC: barrier 378 ± 3 kJ/mol   ΔE 54 ± 3 kJ/mol

* * *

# CC(Cl)=C=C1COC1=O
- C=C=C=C(C)Cl.O=C=O: barrier 207 ± 3 kJ/mol   ΔE -43 ± 3 kJ/mol  (retro-[2+2] cycloaddition)
- C=O.CC(Cl)=C=C=C=O: barrier 246 ± 3 kJ/mol   ΔE 169 ± 3 kJ/mol  (retro-[2+2] cycloaddition)
- C=C(Cl)C#CCOC=O: barrier 314 ± 3 kJ/mol   ΔE 24 ± 3 kJ/mol

* * *

# CN(S)OC=S.CSC(C)N
- CSC(C)NSCON(C)S: barrier 252 ± 3 kJ/mol   ΔE -1 ± 3 kJ/mol  (addition)